Calculated reaction path (gas phase, electronic energies; ±2 kJ/mol)

N=CCC1(F)C=CC1 → C=C/C=C(/F)CC=N (ring opening)

16
reactant, positions in Å
N 0.610 1.416 -2.800
C 0.863 0.829 -1.703
C 0.122 0.971 -0.406
C -0.411 -0.352 0.105
F -1.364 -0.801 -0.800
C 0.586 -1.408 0.525
C 0.203 -1.366 1.807
C -0.913 -0.366 1.578
H -0.205 2.021 -2.696
H 1.713 0.146 -1.694
H 0.801 1.372 0.351
H -0.713 1.665 -0.523
H 1.338 -1.958 -0.022
H 0.562 -1.851 2.703
H -0.847 0.583 2.110
H -1.919 -0.771 1.665

16
transition state, 141 kJ/mol above the reactant
N 0.771 1.615 -2.730
C 0.953 0.912 -1.689
C 0.088 0.878 -0.452
C -0.407 -0.522 -0.196
F -1.165 -0.921 -1.253
C 0.321 -1.537 0.482
C 0.233 -1.164 1.802
C -0.904 -0.322 1.901
H -0.080 2.171 -2.636
H 1.826 0.260 -1.669
H 0.677 1.198 0.406
H -0.753 1.561 -0.577
H 0.748 -2.416 0.021
H 0.933 -1.377 2.600
H -0.957 0.509 2.600
H -1.856 -0.717 1.586

16
product, -26 kJ/mol relative to the reactant
N 0.647 1.811 -2.807
C 0.854 1.052 -1.811
C -0.137 0.674 -0.739
C -0.210 -0.803 -0.563
F -0.440 -1.435 -1.736
C -0.040 -1.552 0.526
C 0.199 -1.053 1.882
C -0.458 -0.048 2.470
H -0.323 2.131 -2.815
H 1.855 0.636 -1.696
H 0.173 1.115 0.207
H -1.120 1.074 -0.996
H -0.053 -2.625 0.380
H 0.959 -1.579 2.448
H -0.214 0.260 3.475
H -1.265 0.469 1.971

Bond lengths, start to saddle to product (Å; atoms in order): C4–C8 1.56, 2.16, 3.13